Calculated start, saddle point and product (electronic energies, gas phase; machine-learned potential, ±0.7 kcal/mol)

CCOC/N=C(\C)C(C)Cl → C=N[C@H](C)[C@@H](C)Cl.CC=O (loss of acetaldehyde)

Reactant (Å):
C 3.260 1.788 -0.269
C 2.297 1.629 0.892
O 0.999 2.140 0.608
C 0.236 1.319 -0.224
N -0.046 0.046 0.405
C -0.899 -0.719 -0.149
C -1.654 -0.408 -1.412
C -1.205 -2.006 0.571
C -2.638 -2.082 1.056
Cl -0.872 -3.391 -0.533
H 2.968 1.184 -1.127
H 4.255 1.465 0.036
H 3.314 2.830 -0.580
H 2.218 0.585 1.197
H 2.643 2.205 1.749
H 0.746 1.137 -1.180
H -0.680 1.878 -0.423
H -2.206 -1.273 -1.770
H -2.358 0.407 -1.235
H -0.973 -0.085 -2.198
H -0.503 -2.105 1.391
H -2.821 -1.265 1.755
H -3.339 -1.999 0.226
H -2.817 -3.027 1.563

Transition state (Å), 46.7 kcal/mol above it:
C 2.202 1.339 -0.991
C 1.624 1.222 0.399
O 0.876 2.177 0.854
C -0.868 1.936 0.447
N -1.071 0.704 0.896
C -0.452 -0.267 0.176
C -0.599 -0.391 -1.331
C -0.437 -1.578 0.952
C -1.794 -2.251 0.987
Cl 0.792 -2.699 0.270
H 1.436 1.645 -1.703
H 2.638 0.395 -1.317
H 2.980 2.101 -0.988
H 0.803 0.159 0.286
H 2.269 0.746 1.145
H -0.765 2.162 -0.613
H -1.275 2.740 1.043
H -1.489 -0.982 -1.549
H -0.717 0.580 -1.804
H 0.257 -0.895 -1.775
H -0.101 -1.356 1.961
H -2.512 -1.554 1.416
H -2.119 -2.533 -0.012
H -1.754 -3.147 1.601

Product (Å), at 3.2 kcal/mol:
C 3.226 1.002 -0.435
C 2.609 0.808 0.914
O 1.618 1.387 1.299
C -1.629 2.041 0.537
N -1.939 0.838 0.279
C -0.928 0.040 -0.406
C -1.518 -0.494 -1.700
C -0.497 -1.050 0.578
C -1.568 -2.057 0.934
Cl 0.933 -1.918 -0.108
H 2.668 1.735 -1.011
H 3.240 0.045 -0.956
H 4.261 1.324 -0.316
H -0.041 0.644 -0.628
H 3.116 0.083 1.573
H -0.659 2.472 0.279
H -2.350 2.669 1.047
H -2.460 -1.005 -1.511
H -1.714 0.334 -2.380
H -0.827 -1.182 -2.183
H -0.112 -0.562 1.469
H -2.436 -1.522 1.317
H -1.867 -2.635 0.063
H -1.202 -2.741 1.695

Bond lengths, start to saddle to product (Å; atoms in order): C2-H14 1.09, 1.35, 3.07; O3-C4 1.40, 1.81, 3.40; C6-H14 3.64, 1.33, 1.10